Calculated reaction path (gas phase, no zero-point energy; machine-learned potential, ±0.6 kcal/mol)

CCNCSCO → C=NCC.OCS

18
reactant, positions in Å
C 2.18 1.22 -0.22
C 2.02 -0.27 -0.49
N 1.08 -0.99 0.35
C -0.31 -0.87 0.03
S -1.09 0.75 0.50
C -2.82 0.23 0.55
O -3.50 0.28 -0.69
H 1.25 1.77 -0.40
H 2.47 1.39 0.82
H 2.95 1.64 -0.86
H 2.99 -0.75 -0.38
H 1.71 -0.42 -1.53
H 1.25 -0.82 1.33
H -0.43 -1.04 -1.04
H -0.88 -1.63 0.57
H -3.33 0.92 1.21
H -2.85 -0.77 0.98
H -2.96 -0.17 -1.35

18
transition state, 38.5 kcal/mol above the reactant
C 1.58 0.86 -1.24
C 2.13 -0.41 -0.61
N 1.11 -1.11 0.15
C 0.30 -1.98 -0.36
S -1.35 0.03 0.67
C -2.80 0.79 1.42
O -3.14 2.04 0.82
H 0.76 0.63 -1.91
H 1.20 1.54 -0.48
H 2.37 1.36 -1.80
H 2.95 -0.19 0.07
H 2.50 -1.10 -1.37
H 0.76 -0.68 1.03
H 0.45 -2.29 -1.38
H -0.48 -2.39 0.26
H -2.61 0.93 2.48
H -3.66 0.13 1.30
H -2.35 2.31 0.34

18
product, 10.9 kcal/mol relative to the reactant
C 1.87 0.90 -1.53
C 1.82 -0.05 -0.35
N 0.49 -0.64 -0.23
C 0.42 -1.90 -0.19
S -2.92 0.05 -0.24
C -2.45 0.36 1.48
O -2.31 1.72 1.82
H 1.70 0.38 -2.46
H 1.11 1.68 -1.43
H 2.85 1.38 -1.58
H 2.00 0.51 0.58
H 2.59 -0.82 -0.43
H -1.65 -0.05 -0.68
H 1.30 -2.55 -0.23
H -0.55 -2.37 -0.10
H -1.54 -0.21 1.67
H -3.26 -0.03 2.10
H -1.73 2.12 1.17

Bond lengths, start to saddle to product (Å; atoms in order): N3-H13 1.01, 1.03, 2.27; C4-S5 1.86, 2.80, 3.87; S5-H13 2.93, 2.25, 1.34


CNC1=CN=NCS1 → C=N/N=C\C(=S)NC (ring opening)

15
reactant, positions in Å
C 0.69 0.61 2.26
N 0.97 -0.22 1.11
C 0.26 -0.15 -0.05
C 0.65 -0.76 -1.21
N 0.23 -0.35 -2.47
N -0.92 0.15 -2.66
C -1.84 0.05 -1.53
S -1.16 0.85 -0.06
H 0.93 1.67 2.09
H -0.36 0.53 2.52
H 1.27 0.25 3.10
H 1.93 -0.50 0.99
H 1.55 -1.36 -1.22
H -2.00 -1.00 -1.29
H -2.76 0.55 -1.77

15
transition state, 14.4 kcal/mol above the reactant
C 0.81 0.61 2.31
N 0.99 -0.08 1.05
C 0.10 -0.07 0.04
C 0.54 -0.79 -1.14
N 0.22 -0.56 -2.39
N -0.86 0.17 -2.68
C -1.88 0.02 -1.85
S -1.29 0.86 0.18
H 0.93 1.69 2.20
H -0.20 0.42 2.67
H 1.54 0.23 3.02
H 1.88 -0.51 0.87
H 1.46 -1.36 -1.02
H -2.05 -0.96 -1.41
H -2.75 0.64 -2.05

15
product, 0.8 kcal/mol relative to the reactant
C 1.13 0.74 2.47
N 1.16 0.05 1.20
C 0.16 0.14 0.29
C 0.46 -0.67 -0.91
N -0.09 -0.69 -2.06
N -1.10 0.17 -2.38
C -2.25 -0.33 -2.57
S -1.19 1.05 0.55
H 1.12 1.82 2.32
H 0.23 0.48 3.02
H 2.01 0.45 3.03
H 1.97 -0.50 0.97
H 1.32 -1.34 -0.83
H -2.47 -1.39 -2.40
H -3.04 0.34 -2.88

Changing bonds at start, saddle and product (Å; atoms numbered as listed): C7-S8 1.80, 2.28, 3.57


C[C@@H]1B(S)NC(=S)[C@@H]1C → C[C@@H]1B(S)N=C(S)[C@@H]1C ([1,3] hydrogen shift)

19
reactant, positions in Å
C 1.64 0.43 0.82
C 0.46 -0.47 0.51
B 0.40 -1.17 -0.90
S 1.70 -1.91 -1.89
N -0.97 -1.20 -1.30
C -1.80 -0.54 -0.43
S -3.43 -0.51 -0.53
C -0.95 0.18 0.60
C -0.95 1.67 0.25
H 1.56 0.87 1.81
H 2.57 -0.14 0.80
H 1.74 1.24 0.10
H 0.47 -1.30 1.23
H 2.70 -1.60 -1.05
H -1.40 -1.66 -2.09
H -1.40 0.06 1.58
H -0.37 2.24 0.97
H -1.98 2.05 0.26
H -0.54 1.85 -0.74

19
transition state, 45.7 kcal/mol above the reactant
C 1.70 0.44 0.78
C 0.52 -0.47 0.50
B 0.43 -1.20 -0.91
S 1.73 -1.91 -1.92
N -0.96 -1.26 -1.31
C -1.67 -0.56 -0.44
S -3.31 -0.63 -0.85
C -0.90 0.17 0.62
C -0.93 1.67 0.32
H 1.64 0.88 1.78
H 2.63 -0.12 0.74
H 1.77 1.25 0.06
H 0.55 -1.30 1.23
H 2.74 -1.57 -1.11
H -2.28 -1.44 -1.83
H -1.35 -0.00 1.60
H -0.36 2.22 1.06
H -1.96 2.03 0.33
H -0.52 1.88 -0.67

19
product, 20.7 kcal/mol relative to the reactant
C 1.71 0.48 0.85
C 0.58 -0.48 0.52
B 0.57 -1.20 -0.88
S 1.95 -1.85 -1.83
N -0.79 -1.35 -1.39
C -1.52 -0.67 -0.58
S -3.26 -0.55 -0.73
C -0.86 0.11 0.54
C -0.93 1.61 0.24
H 1.59 0.93 1.84
H 2.67 -0.05 0.86
H 1.80 1.28 0.12
H 0.59 -1.29 1.26
H 2.91 -1.46 -0.98
H -3.32 -1.34 -1.81
H -1.37 -0.08 1.48
H -0.41 2.18 1.01
H -1.96 1.95 0.19
H -0.46 1.83 -0.72

Bond lengths, start to saddle to product (Å; atoms in order): N5-H15 1.01, 1.43, 2.57; S7-H15 2.80, 1.64, 1.34